Calculated barriers (electronic energies, gas phase; relative to separate molecules)

product, barrier (kcal/mol)

CC1=NCC(S)CO1
C=CS.C=NC(C)=O	54 ± 1  (retro-[4+2] cycloaddition)
C=C1NCC(S)CO1	70 ± 1  ([1,3] hydrogen shift)
C=NC(C)OCC=S	73 ± 1
CC1=NC=CCO1.S	75 ± 1  (loss of hydrogen sulfide)
C=C(S)C/N=C(/C)O	82 ± 1

CN(N)C1=C(ON)CC1
C=C(ON)C(=C)N(C)N	36 ± 1  (ring opening)

C=CCC(C)CC(N)=O
C=CCC(C)CC(=N)O	47 ± 1  ([1,3] hydrogen shift)
C=CCC(C)C.N=C=O	87 ± 1  (loss of isocyanic acid)
CC1CCCOC(=N)C1	103 ± 1

C=Nc1onnc1F.NC#CO
NC(=C=O)CNc1onnc1F	3 ± 1  (addition)
N[C]C1(O)CN1c1onnc1F	10 ± 1  ([2+1] cycloaddition)
C=NC1=C(F)NN(C(N)=C=O)O1	23 ± 1  (addition)

CCP(N)C(=N)/C=N\O
CCP(=[NH2+])=C(N)/C=N\[O-]	8 ± 1  ([1,5] hydrogen shift)
CCP1NC1(N)C#N.O	66 ± 1  (loss of water)
CC1N=CC(=N)P1N.O	72 ± 2  (loss of water)
CCP1NC(NO)C1=N	73 ± 2
CCP(N)C(=N)[C]NO	78 ± 1  ([1,2] hydrogen shift)

C[C@H]1C(F)=CO[C@H]2P[C@H]21
C[C@H]([C@H]1C=P1)[C@H](F)C=O	42 ± 1
CC1C(F)=COC=C1P	52 ± 1
CC1C=C(P)OC=C1F	52 ± 2
C/C=C(\F)C=O.C1=[PH]=C1	53 ± 1  (retro-[4+3] cycloaddition)
C[C@@H](/C(F)=C\O)[C@H]1C=P1	57 ± 1

C=C[C@H](C)[C@H](O)CNC
C/C=C/C.CNCC=O	47 ± 1
C/C=C\C.CNCC=O	50 ± 1
C=CCC.CNCC=O	92 ± 1
C=CC(C)C=O.CNC	96 ± 1  (loss of dimethylamine)
C[C@H]1CCCNC[C@H]1O	103 ± 1

C[C@H]1O[C@@]1(C)C(=C=S)N=O
CC1=C(N=O)C(=S)C(C)O1	45 ± 1  ([1,3] shift of a group)
C[C@@]12O[C@@H]1C[C@@H]([S-])C2=[N+]=O	60 ± 2
C=CC(C)(O)C(=C=S)N=O	61 ± 1
C=C(C(=C=S)N=O)C(C)O	63 ± 1
CC(=S)/C(N=O)=C(/C)C=O	72 ± 1